Lowest calculated barriers found (gas phase, no zero-point energy; relative to separate molecules; products apart, ions in contact; closed-shell steps only; machine-learned potential)

reaction, reaction energy, barrier (kcal/mol)
CC(=C=C=CO)SNN -> CC([S-])=C=C=CO.N=[NH2+] | 40.5 ± 2.1 | 42.4 ± 2.1
CC(=C=C=CO)SNN -> CC(=S)C=C=CO.N=N | 10.5 ± 0.6 | 42.7 ± 0.7
CC(=C=C=CO)SNN -> CC(=S)C#CC(O)NN | -10.3 ± 0.6 | 47.1 ± 0.6
CC(=C=C=CO)SNN -> CC(=C=CC=O)SNN | -13.9 ± 0.6 | 56.8 ± 0.7
CC(=C=C=CO)SNN -> CC#C/C=C/O.N=[NH+][S-] | 18.7 ± 0.6 | 61.5 ± 2.1
C/C=C1\[C@@H](N)[C@@H]2O[C@]12F -> CC=C=C(F)O/C=C/N | 3.6 ± 0.6 | 40.2 ± 0.6
C/C=C1\[C@@H](N)[C@@H]2O[C@]12F -> C/C=C1/C(=O)[C@H](F)[C@@H]1N | -28.0 ± 0.6 | 56.0 ± 2.1
C/C=C1\[C@@H](N)[C@@H]2O[C@]12F -> C=CC1=C(F)[C@@H](O)[C@@H]1N | -16.8 ± 0.6 | 68.2 ± 0.6
Cc1csc(N)c1.O=CCC1=NC1 -> CC1=CSC(=N)[C@@H]1[C@H](O)CC1=NC1 | -11.3 ± 0.9 | 22.9 ± 0.9
Cc1csc(N)c1.O=CCC1=NC1 -> Cc1csc(NC(O)CC2=NC2)c1 | -17.7 ± 0.9 | 26.5 ± 0.9
Cc1csc(N)c1.O=CCC1=NC1 -> CC1=CSC(=N)[C@@H]1[C@@H](O)CC1=NC1 | -10.8 ± 0.9 | 26.9 ± 0.9
Cc1csc(N)c1.O=CCC1=NC1 -> Cc1csc(NCC(O)C2=NC2)c1 | -10.8 ± 0.9 | 84.7 ± 0.9